Easiest reactions found, calculated (gas phase, electronic energies; products apart; machine-learned potential, ±0.5 kcal/mol)

# C=CCC(=N)[O-]

| product | reaction energy (kcal/mol) | barrier (kcal/mol) |
|---|---|---|
| C=[C-]CC(N)=O | 29 | 32 |
| O=C1C[CH-]CN1 | 29 | 36 |
| C=C/C=C(/[NH-])O | 12 | 46 |
| C=C/C=C(/N)[O-] | 0 | 47 |
| [CH-]=CCC(N)=O | 28 | 62 |

# CN1COC12CN2

| product | reaction energy (kcal/mol) | barrier (kcal/mol) |
|---|---|---|
| C=[N+](C)C1([O-])CN1 | 7 | 35 |
| C/N=C1/CN1.C=O | 13 | 42 |
| C=NC.O=C1CN1 | 4 | 42 |
| C/N=C1\CN1.C=O | 13 | 42 |
| CN(CO)C1=NC1 | -12 | 62 |
| CNCOC1=NC1 | -6 | 62 |